Computed reactions, easiest found (electronic energies, gas phase; reactants and products apart; machine-learned potential, ±0.6 kcal/mol)

product, barrier, reaction energy (kcal/mol)

# C=C=C(N)C(Br)OC
C=C/C(N)=C/Br.C=O	51.6	-5.0
C=CC(=N)C(Br)OC	53.4	-16.9
COCC1=C(N)C1Br	80.1	12.3

# NC1=C(CF)NC(CO)N1
N=C(N)[C-](CF)/[NH+]=C\CO	33.8	20.2
N[C@@]12N[C@@H](CO1)N[C@@H]2CF	37.6	-3.8
N[C@@H]1N[C@H]2CO[C@]1(CF)N2	57.7	-2.1
C=O.NC1=C(CF)NCN1	103.5	25.7

# ClC1CC12C=C2.ClP1S[C@@H]2O[C@@H]21
ClC1CC2=CC2P12(Cl)SC1OC12	25.7	-26.4

# N[C@@H](S)O[C@H]1C[C@@]1(N)F
N[C@@]1(F)C[C@@H]1O[C@@H]([NH3+])[S-]	30.3	18.3
N=CO[C@H]1C[C@@]1(N)F.S	33.8	7.5
F.N=C1C[C@@H]1O[C@@H](N)S	49.9	24.5
F.NC1=C[C@@H]1O[C@@H](N)S	54.8	30.6